Calculated reactions, lowest barriers found (electronic energies, gas phase; relative to the pair in contact; products in contact; machine-learned potential, ±4 kJ/mol)

reactant: C=[N+]([O-])[O-].O=C/C=C/C1CCC1
product: C[N+](=O)[O-].[O-]C=C=CC1CCC1
barrier: 133 kJ/mol
reaction energy: 97 kJ/mol

reactant: C=[N+]([O-])[O-].O=C/C=C/C1CCC1
product: C=[N+]([O-])OCC[C@H]1C[C@@H]1/C=C/[O-]
barrier: 262 kJ/mol
reaction energy: 114 kJ/mol